Reactions found by calculation (gas phase, electronic energies; products apart; closed-shell steps only; machine-learned potential)

reactant: CC1COC(C=[NH:2])=[CH:1]1
product: C[C@@H]1COC2=C[NH:2][C@@H:1]21
bonds: formed C1–N2
barrier: 65.9 ± 0.6 kcal/mol
reaction energy: 38.1 ± 0.6 kcal/mol

reactant: C[CH:1]1C=C(C=N)[O:2][CH2:3]1
product: C[C:1](=CC(C=N)=[O:2])[CH3:3]
bonds: broken C1–H4, O2–C3; formed C3–H4
barrier: 67.5 ± 0.6 kcal/mol
reaction energy: -2.4 ± 0.6 kcal/mol

reactant: CC1CO[C:2](C=[NH:3])=[CH:1]1
product: C[C@H]1CO[C@:2]2(C=[N:3]2)[CH2:1]1
bonds: broken N3–H4; formed C1–H4, C2–N3
barrier: 71.2 ± 2.1 kcal/mol
reaction energy: 24.0 ± 0.6 kcal/mol

reactant: C(C1=[CH:2]C([CH3:1])CO1)=[NH:3]
product: C(=C1\OC[C@H]2[CH2:1][C@@H:2]12)/[NH2:3]
bonds: broken C1–H4; formed C1–C2, N3–H4
barrier: 92.7 ± 0.6 kcal/mol
reaction energy: 13.7 ± 0.6 kcal/mol

reactant: C[CH:1]1C=C(C=[NH:2])OC1
product: C[C:1]1=C/C(=C\[NH2:2])OC1
bonds: broken C1–H3; formed N2–H3
barrier: 99.8 ± 0.6 kcal/mol
reaction energy: 2.0 ± 0.6 kcal/mol

reactant: CC1C[O:3][C:2](C=N)=[CH:1]1
product: CC(C[OH:3])[C:1]#[C:2]C=N
bonds: broken C1–H4, C2–O3; formed O3–H4
barrier: 107.8 ± 0.6 kcal/mol
reaction energy: 26.8 ± 0.6 kcal/mol

* * *

reactant: C=C(C)/C(=C(\C)[NH:2][NH2:3])[CH2:1]C
product: C=C(C)/C(C(C)=[NH:2])=[CH:1]\C.[NH3:3]
bonds: broken C1–H4, N2–N3; formed N3–H4
barrier: 52.2 ± 2.1 kcal/mol
reaction energy: -13.8 ± 0.7 kcal/mol

reactant: C=C(C)/C(=C(\C)[NH:3]N)[CH2:1][CH3:2]
product: C=C(C)C(/C(C)=[N:3]/N)=[CH2:1].[CH4:2]
bonds: broken C1–C2, N3–H4; formed C2–H4
barrier: 65.1 ± 0.7 kcal/mol
reaction energy: 6.3 ± 0.7 kcal/mol

* * *

reactant: CCO[C:1](CC)([CH2:2]C)[O:3]C
product: CCO/[C:1](CC)=[CH:2]/C.C[OH:3]
bonds: broken C1–O3, C2–H4; formed O3–H4
barrier: 69.9 ± 0.4 kcal/mol
reaction energy: 20.5 ± 0.4 kcal/mol

reactant: CCC(CC)(OC)[O:3][CH2:2][CH3:1]
product: CCC(CC)(OC)[OH:3].[CH2:1]=[CH2:2]
bonds: broken C1–H4, C2–O3; formed O3–H4
barrier: 71.5 ± 0.4 kcal/mol
reaction energy: 16.8 ± 0.4 kcal/mol

reactant: CCO[C:1](OC)([CH2:2]C)[CH2:3]C
product: CCO/[C:1](OC)=[CH:3]\C.C[CH3:2]
bonds: broken C1–C2, C3–H4; formed C2–H4
barrier: 118.9 ± 0.4 kcal/mol
reaction energy: 24.1 ± 0.4 kcal/mol

* * *

reactant: C[C@H]([SiH2]O)[C@H]([SH:1])[N:2](C)N
product: CC([SiH2]O)C([S-:1])[NH+:2](C)N
bonds: broken S1–H3; formed N2–H3
barrier: 36.3 ± 0.6 kcal/mol
reaction energy: 16.7 ± 0.6 kcal/mol

reactant: C[C@@H:1]([SiH2]O)[C@@H:2](S)[N:3](C)N
product: C/[C:1]([SiH2]O)=[CH:2]\S.C[NH:3]N
bonds: broken C1–H4, C2–N3; formed N3–H4
barrier: 68.6 ± 0.6 kcal/mol
reaction energy: 22.0 ± 0.6 kcal/mol

reactant: C[C@H]([SiH2]O)[C@H](S)[N:1]([CH3:2])[NH2:3]
product: C[C@H]([SiH2]O)[C@H](S)[N:1]=[CH2:2].[NH3:3]
bonds: broken N1–N3, C2–H4; formed N3–H4
barrier: 72.1 ± 2.1 kcal/mol
reaction energy: -6.0 ± 0.6 kcal/mol

reactant: CN(N)[C@@H:2]([C@@H:1](C)[SiH2]O)[SH:3]
product: CN(N)[CH:2]=[S:3].C[CH2:1][SiH2]O
bonds: broken C1–C2, S3–H4; formed C1–H4
barrier: 81.1 ± 0.6 kcal/mol
reaction energy: 7.5 ± 0.6 kcal/mol

reactant: C[C@@H]([SiH2]O)[C@@H:1]([SH:2])[N:3](C)N
product: CC([SiH2]O)[CH:1]=[S:2].C[NH:3]N
bonds: broken C1–N3, S2–H4; formed N3–H4
barrier: 83.2 ± 0.6 kcal/mol
reaction energy: 22.4 ± 0.6 kcal/mol